Computed reactions, easiest found (gas phase, electronic energies; reactants and products apart; closed-shell steps only)

Reactions of CCNC(C)/C=C/N
* C/C=C\C=N.CCN, ΔE 15 ± 1 kcal/mol; barrier 65 ± 1 kcal/mol
* CCNC(C)CC=N, ΔE -1 ± 1 kcal/mol; barrier 66 ± 1 kcal/mol  ([1,3] hydrogen shift)
* C[C@@H]1C[C@@H](N)CCN1, ΔE -18 ± 1 kcal/mol; barrier 96 ± 2 kcal/mol

* * *

Reactions of FC1=C(Cl)CO1.O=C=NCCO
* O=C=NCCO[C@@]1(F)OC[C@@H]1Cl, ΔE -43 ± 1 kcal/mol; barrier 39 ± 1 kcal/mol  (addition)
* O=C(NCCO)C1(F)OC=C1Cl, ΔE -20 ± 1 kcal/mol; barrier 52 ± 1 kcal/mol  (addition)
* OCC/N=C(/O)C1OC(F)=C1Cl, ΔE -4 ± 1 kcal/mol; barrier 75 ± 1 kcal/mol  (addition)